Computed reactions, easiest found (gas phase, no zero-point energy; relative to separate molecules; products in contact; closed-shell steps only; machine-learned potential)

Start: N#CC([O-])CC=O
- N#CC(O)/C=C/[O-]: Ea = 26.1 ± 0.5 kcal/mol, ΔE -4.6 ± 0.5 kcal/mol  ([1,3] hydrogen shift)
- N#CC(O)/C=C\[O-]: Ea = 26.9 ± 0.5 kcal/mol, ΔE -7.9 ± 0.5 kcal/mol  ([1,3] hydrogen shift)
- C=C([O-])C#N.C=O: Ea = 31.1 ± 0.5 kcal/mol, ΔE 3.0 ± 0.5 kcal/mol  (loss of formaldehyde)
- N#C[C@@]1([O-])C[C@H]1O: Ea = 50.2 ± 0.5 kcal/mol, ΔE 19.2 ± 0.5 kcal/mol
- N#CC(=O)C[CH-]O: Ea = 53.2 ± 2.1 kcal/mol, ΔE 35.5 ± 2.1 kcal/mol  ([1,4] hydrogen shift)
Start: CC1=C(Cl)[C@@H](C)[C@@](C)(N)CC1
- CC/C(Cl)=C(/C)CCC(C)=N: Ea = 99.3 ± 0.8 kcal/mol, ΔE 16.0 ± 0.8 kcal/mol
Start: CC(C)(C)O/C=C/C=[OH+]
- CC(C)CO/C=C/C=[OH+]: Ea = 43.2 ± 0.4 kcal/mol, ΔE 7.8 ± 0.4 kcal/mol
- C.CC(C)=[O+][C]/C=C\O: Ea = 96.8 ± 0.4 kcal/mol, ΔE 76.2 ± 0.4 kcal/mol  (loss of methane)
Start: C/C=C/C(=C/N)CC
- CCC1=C[C@@H](C)[C@@H]1N: Ea = 40.6 ± 0.6 kcal/mol, ΔE 13.1 ± 0.6 kcal/mol  (ring closure (ring of 4))
- CC/C=C(\C=N)CC: Ea = 80.7 ± 2.1 kcal/mol, ΔE 2.4 ± 0.6 kcal/mol  ([1,5] hydrogen shift)
- C/C=C/C1(CN)CC1: Ea = 84.7 ± 2.1 kcal/mol, ΔE 15.8 ± 0.6 kcal/mol
Start: C#CP(C)C=N.CSCO
- C#CP(C)C(N)OCSC: Ea = 38.7 ± 0.7 kcal/mol, ΔE -16.4 ± 0.7 kcal/mol  (addition)
- CSCO/C=C/P(C)C=N: Ea = 51.2 ± 0.7 kcal/mol, ΔE -27.4 ± 0.7 kcal/mol  (addition)
- C=C(OCSC)P(C)C=N: Ea = 52.0 ± 0.7 kcal/mol, ΔE -27.6 ± 0.7 kcal/mol  (addition)
Start: C=C1PC=C1Br.CN(S)OC=S
- C=C1P=CC1(Br)SCON(C)S: Ea = 21.9 ± 0.8 kcal/mol, ΔE -11.1 ± 0.8 kcal/mol  (addition)
- CN(S)O[C@@H]1CC2=C(Br)[C@H](P2)S1: Ea = 25.2 ± 0.8 kcal/mol, ΔE 8.8 ± 0.8 kcal/mol  ([4+2] cycloaddition)
- CN(S)O[C@@H]1SCC2=C(Br)[C@@H]1P2: Ea = 29.7 ± 0.8 kcal/mol, ΔE 3.9 ± 0.8 kcal/mol  ([4+2] cycloaddition)
- CN(S)OC(S)CC1=PC=C1Br: Ea = 34.7 ± 2.2 kcal/mol, ΔE 3.2 ± 0.9 kcal/mol  (addition)